Computed reactions, easiest found (gas phase, no zero-point energy; reactants and products apart; closed-shell steps only)

reaction, barrier, reaction energy (kJ/mol)
[SiH2-]C1C=N[NH+]=C1 >> [H][H].[SiH-]=C1C=CN=[NH+]1  98 ± 2  37 ± 2
[SiH2-]C1C=N[NH+]=C1 >> [SiH3]c1cn[nH]c1  115 ± 2  -186 ± 2
[SiH2-]C1C=N[NH+]=C1 >> [SiH3]c1cc[nH]n1  118 ± 2  -177 ± 2
[SiH2-]C1C=N[NH+]=C1 >> [SiH2]=C1C=NNC1  195 ± 2  9 ± 2
C=C=C1CCSC(F)=N1 >> C=C.C=C=C=NC(F)=S  275 ± 3  240 ± 3
C=C=C1CCSC(F)=N1 >> C=C1CC/C1=N/C(F)=S  278 ± 3  23 ± 3
C=C=C1CCSC(F)=N1 >> C=C=C(C=C)/N=C(/F)S  315 ± 9  81 ± 3
C=C=C1CCSC(F)=N1 >> C=C1C2=N[C@@H](F)SC[C@@H]12  318 ± 3  140 ± 3
C=C=C1CCSC(F)=N1 >> C=C=C(C=C)NC(F)=S  361 ± 3  51 ± 3
C=C=C1CCSC(F)=N1 >> C=C=C(CC=S)/N=C/F  389 ± 9  101 ± 3
CC(=O)CNCCl >> C=NCC(C)=O.Cl  122 ± 2  84 ± 2
CC(=O)CNCCl >> C/C(O)=C\NCCl  285 ± 2  48 ± 2
CC(=O)CNCCl >> C=C(O)CNCCl  292 ± 2  47 ± 2
N=C1C=CN[C@@]1(F)[C@H](O)[SiH3] >> N=C1C[C@@H]2N[C@@]1(F)[C@@H]([SiH3])O2  213 ± 3  17 ± 3
N=C1C=CN[C@@]1(F)[C@H](O)[SiH3] >> N=C/C=C1/N[C@]1(F)[C@H](O)[SiH3]  289 ± 3  175 ± 3
N=C1C=CN[C@@]1(F)[C@H](O)[SiH3] >> N=C1C=CNC1(F)C=[SiH2].O  295 ± 3  119 ± 3
N=C1C=CN[C@@]1(F)[C@H](O)[SiH3] >> N#C/C=C\N[C@@H](F)[C@H](O)[SiH3]  389 ± 3  -6 ± 3
N=C1C=CN[C@@]1(F)[C@H](O)[SiH3] >> NC1=CC=N[C@@]1(F)[C@H](O)[SiH3]  417 ± 3  3 ± 3
CC(=C=CCF)ON=O >> CC(=O)/C(=C\CF)N=O  46 ± 3  -139 ± 3
CC(=C=CCF)ON=O >> CC(=O)/C(=C/CF)N=O  46 ± 3  -131 ± 3
CC(=C=CCF)ON=O >> CC#CC(CF)ON=O  199 ± 3  -7 ± 3
C[C@@H]1SSC(=O)[C@@]1(C)F >> C=CC(C)(F)C(=O)SS  273 ± 3  76 ± 3
C[C@@H]1SSC(=O)[C@@]1(C)F >> CC(=S)C(C)(F)C(O)=S  363 ± 9  90 ± 3
C=CC(O)(S)C#CF >> C=CC(=S)C#CF.O  172 ± 2  13 ± 2
C=CC(O)(S)C#CF >> C=CC(=O)C#CF.S  175 ± 2  18 ± 2
C=CC(O)(S)C#CF >> C=CC(S)=C=C(O)F  217 ± 2  -103 ± 2
C=CC(O)(S)C#CF >> C[C@@H]1S[C@@]1(O)C#CF  221 ± 2  -27 ± 2
C=CC(O)(S)C#CF >> C=CC1(O)S/C1=C/F  229 ± 9  -118 ± 2
C=CC(O)(S)C#CF >> C#C.OC(S)=C=CF  257 ± 2  92 ± 2
C=CC(O)(S)C#CF >> C#CF.C=CC(=O)S  282 ± 2  10 ± 2
C=CC(O)(S)C#CF >> C#CF.C=CC(O)=S  298 ± 3  14 ± 2
CC1=NCC=N1.F[C@@]1(Cl)C[C@H]1S >> CC1=NC[C@@H](S[C@@H]2C[C@@]2(F)Cl)N1  108 ± 4  -93 ± 4
CC1=NCC=N1.F[C@@]1(Cl)C[C@H]1S >> CC1=N[C@H]([C@@H]2[C@@H](S)[C@]2(F)Cl)CN1  242 ± 4  -83 ± 4
BC(C)=C=C=C.CC1=CNOC1 >> BC(C)=C=C(C)C1(C)C=NOC1  59 ± 4  -209 ± 4
COCN(C)C(C)=N >> CC#N.CNCOC  267 ± 2  48 ± 2
COCN(C)C(C)=N >> C/N=C(\C)NCOC  294 ± 2  12 ± 2
COCN(C)C(C)=N >> CN/C(C)=N/COC  316 ± 2  10 ± 2
COCN(C)C(C)=N >> C/N=C(\C)NC.C=O  323 ± 2  61 ± 2
COCN(C)C(C)=N >> C/N=C/N(C)COC  441 ± 9  35 ± 2
COCN(C)C(C)=N >> C.COCN(C)C#N  446 ± 2  67 ± 2
NC1O/C(=C/O)P1O >> N=CP(O)/C(O)=C\O  123 ± 2  -34 ± 2
NC1O/C(=C/O)P1O >> NC=O.OC=C=PO  172 ± 3  4 ± 2
NC1O/C(=C/O)P1O >> NC1OC(C=O)=P1.O  191 ± 2  88 ± 2
C/C=C1/[C@H](C)C(=N)[C@@H]1C >> CC=C=CC.CC=C=N  297 ± 3  174 ± 3
C/C=C1/[C@H](C)C(=N)[C@@H]1C >> C/C=C1\C(C)=C(N)C1C  344 ± 3  -5 ± 3